Computed activation energies (gas phase, no zero-point energy; relative to separate molecules; closed-shell steps only; ±3 kJ/mol)

reaction, barrier (kJ/mol)
C/N=C/C(N)O.C=C(N)/C=C\F -> CN1[C@H](F)C=C(N)C[C@@H]1[C@@H](N)O | 118
C/C(C=N)=N/S.CC(F)S -> C/C(CNSC(C)F)=N/S | 283
N#CN1C[BH-]1[S+](CO)CF -> N#CN(CO)CBSCF | 184
N#CN1C[BH-]1[S+](CO)CF -> N#CN(CF)CBSCO | 235
N#CN1C[BH-]1[S+](CO)CF -> N=C1C(O)[S+](CF)[BH-]2CN21 | 276